Easiest reactions found, calculated (gas phase, no zero-point energy; products apart; closed-shell steps only)

[O-]C1=C[SH+]S1

| product | barrier (kJ/mol) | reaction energy (kJ/mol) |
|---|---|---|
| [O-]C(=S)C=[SH+] | 57 ± 9 | +36 ± 8 |
| O=C1CSS1 | 103 ± 2 | -176 ± 2 |
| S/C=C1/OS1 | 106 ± 2 | +60 ± 2 |

C/C=C1\NC(NO)CS1

| product | barrier (kJ/mol) | reaction energy (kJ/mol) |
|---|---|---|
| CCC(=N)SC/C=N/O | 204 ± 3 | -7 ± 3 |
| C/C=C1\N=CCS1.NO | 216 ± 3 | +66 ± 3 |
| C/C=C(\N)SC/C=N/O | 248 ± 3 | +22 ± 3 |
| C/C=C1\NC(=N)CS1.O | 276 ± 3 | -143 ± 3 |
| CC=C=NC(CS)NO | 315 ± 3 | +112 ± 3 |

N#CC1(F)C=N1

| product | barrier (kJ/mol) | reaction energy (kJ/mol) |
|---|---|---|
| [C-]#[N+]C(F)C#N | 200 ± 2 | -36 ± 2 |
| N#CC(F)C#N | 217 ± 2 | -115 ± 2 |
| N#CC(F)=C=N | 235 ± 2 | -26 ± 2 |
| N#CC1=NC1F | 243 ± 5 | -2 ± 2 |
| [C-]#[N+]C1N=C1F | 352 ± 2 | +95 ± 2 |

C=C1[C@@H]2[C@@H](N=O)[C@@]12C

| product | barrier (kJ/mol) | reaction energy (kJ/mol) |
|---|---|---|
| CC1=C2CON=CC12 | 123 ± 4 | -49 ± 2 |
| CC12C=NOCC1=C2 | 129 ± 3 | -33 ± 2 |